Computed activation energies (gas phase, electronic energies; relative to separate molecules; ±0.8 kcal/mol)

{
  "reactant": "C=C(C)OC(C)=O.[CH2-][S+](C)C",
  "reactions_kcal_mol": [
    {
      "product": "C=C(C)OC(C)([O-])C[S+](C)C",
      "barrier": 10,
      "type": "addition"
    }
  ]
}